Calculated reactions, lowest barriers found (gas phase, electronic energies; products apart; from a machine-learned potential)

reaction, barrier, reaction energy (kcal/mol)
O/N=C(\Br)C1(F)CO1>>Br.[O-][N+]#CC1(F)CO1,44.5 ± 0.6,30.7 ± 0.6
O/N=C(\Br)C1(F)CO1>>O=CC(F)/C(Br)=N/O,56.5 ± 2.1,-14.4 ± 0.6
O/N=C(\Br)C1(F)CO1>>O=C(CF)/C(Br)=N/O,62.4 ± 0.6,-17.6 ± 0.6
O/N=C(\Br)C1(F)CO1>>O=N/C(Br)=C(/F)CO,80.0 ± 2.1,6.9 ± 0.6
O/N=C(\Br)C1(F)CO1>>F.O=N/C(Br)=C1\CO1,81.9 ± 0.6,35.0 ± 0.6